Calculated reaction path (gas phase, electronic energies; from a machine-learned potential, ±0.6 kcal/mol)

CCC#CN(O)CC → CCN=C=C(O)CC ([1,3] shift of a group)

Start (Å)
C 0.6 -3.1 1.4
C 1.4 -2.5 0.3
C 1.0 -1.1 -0.0
C 0.6 0.0 -0.2
N 0.3 1.3 -0.4
O 0.8 1.8 -1.7
C -1.2 1.5 -0.4
C -1.6 2.9 -0.4
H 0.8 -2.5 2.3
H 1.0 -4.1 1.6
H -0.4 -3.1 1.2
H 1.2 -3.1 -0.6
H 2.5 -2.5 0.5
H 1.4 2.4 -1.4
H -1.6 0.9 0.5
H -1.6 1.0 -1.3
H -1.2 3.5 -1.2
H -2.7 3.0 -0.4
H -1.2 3.4 0.5

Saddle point (Å), 46.6 kcal/mol above the start
C 0.8 -3.3 0.9
C 1.4 -2.3 -0.2
C 0.8 -0.9 0.1
C 0.3 0.1 0.5
N -0.0 1.3 0.7
O 0.9 1.1 -1.5
C -1.4 1.7 0.3
C -1.5 3.1 -0.2
H 1.1 -3.0 1.9
H 1.3 -4.3 0.7
H -0.2 -3.4 0.8
H 1.1 -2.6 -1.2
H 2.5 -2.2 -0.1
H 1.1 1.6 -2.3
H -2.0 1.6 1.3
H -1.8 0.9 -0.3
H -0.9 3.1 -1.2
H -2.5 3.4 -0.4
H -1.0 3.8 0.5

Product (Å), -41.8 kcal/mol from the start
C 0.7 -2.4 0.7
C 1.5 -1.8 -0.5
C 1.3 -0.4 -0.7
C 0.5 0.4 0.0
N -0.1 1.0 0.8
O 2.0 0.2 -1.7
C -1.6 1.3 0.6
C -1.8 2.7 0.3
H 0.9 -1.9 1.6
H 0.9 -3.5 0.8
H -0.4 -2.3 0.5
H 1.3 -2.4 -1.4
H 2.6 -2.0 -0.3
H 1.9 -0.3 -2.5
H -2.1 1.0 1.5
H -2.0 0.6 -0.2
H -1.3 3.0 -0.6
H -2.9 2.9 0.2
H -1.4 3.4 1.1

Changing bonds at start, saddle and product (Å; atoms numbered as listed): N5–O6 1.44, 2.35, 3.44; C3–O6 3.34, 2.61, 1.39


C1C[Br+]1 → C[CH+]Br

Start (Å)
C -0.4 0.3 0.6
C 0.4 -0.1 -0.5
Br -0.2 -1.7 0.5
H -1.5 0.5 0.4
H -0.0 0.7 1.5
H 0.0 -0.1 -1.5
H 1.5 -0.0 -0.4

Saddle point (Å), 31.7 kcal/mol above the start
C -0.4 0.6 0.5
C 0.4 -0.4 -0.3
Br -0.3 -2.2 0.1
H -1.4 0.5 0.6
H 0.1 1.5 0.9
H 0.0 -0.1 -1.3
H 1.5 -0.3 -0.2

Product (Å), +4.4 kcal/mol from the start
C -0.4 0.5 0.1
C 0.5 -0.6 0.0
Br 0.0 -2.3 0.4
H -1.4 0.3 0.4
H 0.0 1.3 0.7
H -0.4 1.0 -0.9
H 1.5 -0.5 -0.3

Bond lengths, start to saddle to product (Å; atoms in order): C1–H4 1.08, 1.09, 1.08; C2–Br3 2.02, 1.93, 1.77; C2–H4 2.19, 2.17, 2.14


C/C=C1/C(OC)NC1(C)C → C=O.CCC1=CNC1(C)C (loss of formaldehyde)

Start (Å)
C -1.6 -1.1 1.9
C -1.6 -0.8 0.4
C -0.7 0.0 -0.2
C -0.5 0.5 -1.6
O -0.5 -0.4 -2.6
C 0.4 -1.5 -2.5
N 0.8 1.0 -1.2
C 0.6 0.8 0.3
C 0.3 2.1 1.1
C 1.7 -0.0 0.9
H -2.5 -0.8 2.3
H -0.8 -0.7 2.4
H -1.5 -2.2 2.0
H -2.4 -1.2 -0.2
H -1.2 1.3 -1.9
H 0.1 -2.1 -1.6
H 0.3 -2.1 -3.4
H 1.4 -1.2 -2.3
H 1.0 2.0 -1.4
H 1.2 2.7 1.1
H -0.5 2.6 0.6
H -0.0 1.8 2.1
H 1.9 -0.9 0.3
H 2.6 0.6 0.9
H 1.5 -0.3 1.9

Saddle point (Å), 54.6 kcal/mol above the start
C -1.2 -1.5 1.5
C -1.3 -0.9 0.1
C -0.7 0.3 -0.3
C -0.5 0.8 -1.6
O 0.5 -0.9 -2.4
C 0.2 -2.0 -1.8
N 0.6 1.6 -1.2
C 0.5 1.2 0.2
C 0.1 2.2 1.2
C 1.7 0.4 0.6
H -2.0 -1.0 2.1
H -0.2 -1.2 1.9
H -1.3 -2.5 1.5
H -2.2 -1.2 -0.5
H -1.1 0.9 -2.5
H -0.4 -1.8 -0.7
H -0.4 -2.7 -2.3
H 1.1 -2.5 -1.3
H 0.5 2.6 -1.4
H 0.9 3.0 1.3
H -0.8 2.7 0.9
H -0.1 1.8 2.2
H 2.0 -0.3 -0.2
H 2.6 1.1 0.7
H 1.6 -0.1 1.6

Product (Å), +16.1 kcal/mol from the start
C -1.8 -1.1 1.6
C -1.1 -1.2 0.2
C -0.5 0.1 -0.2
C -0.6 0.9 -1.3
O 1.2 -1.7 -3.8
C 0.6 -1.8 -2.8
N 0.5 1.8 -1.0
C 0.6 1.0 0.3
C 0.3 1.9 1.5
C 2.0 0.3 0.4
H -2.6 -0.3 1.5
H -1.1 -0.7 2.4
H -2.2 -2.0 1.9
H -1.8 -1.5 -0.5
H -1.2 0.9 -2.2
H -0.3 -1.9 0.3
H -0.5 -1.8 -2.8
H 1.1 -1.9 -1.8
H 0.2 2.7 -0.9
H 1.0 2.7 1.6
H -0.7 2.3 1.4
H 0.3 1.3 2.4
H 2.2 -0.2 -0.5
H 2.7 1.0 0.6
H 2.0 -0.4 1.2

Bond lengths, start to saddle to product (Å; atoms in order): C4–O5 1.40, 2.08, 4.03; C6–H16 1.09, 1.27, 3.26; C2–H16 2.96, 1.46, 1.10